Loss of ketene: 12 computed examples (electronic energies, gas phase; products apart; closed-shell steps only)

(barrier, reaction energy; kJ/mol)
CC(=O)OC1=C(N)OC1>>C=C=O.NC1OCC1=O  269 ± 3  92 ± 3
C=COC(=C)OC(=S)CC>>C=C=O.CCC(=S)CC=O  178 ± 9  5 ± 3
C#COC(N)C=N>>C=C=O.N=CC=N  70 ± 2  -68 ± 2
CC(=O)N/C=C/COO>>C=C=O.N=CCCOO  349 ± 3  165 ± 3
C#COC[C@@H](C)C(=C)[C@@H](C)F>>C=C(C)C(=C)C(C)F.C=C=O  141 ± 3  -90 ± 3
C#COC(N)C=N>>C=C=O.N=C=CN  168 ± 2  -8 ± 2
C#CC(=S)CC(C)=O>>C#CC(=C)S.C=C=O  219 ± 2  123 ± 2
C=C(O)C(N)(O)CN(C)C>>C=C=O.CN(C)CC(N)O  416 ± 3  69 ± 3
C=C(O)C(N)CCO>>C=C=O.NCCCO  399 ± 2  77 ± 2
C=C(O)CC(=O)P>>C=C(O)P.C=C=O  165 ± 2  115 ± 2
C#CO/C(C=C)=C\C>>C=C=C=CC.C=C=O  221 ± 1  15 ± 1
C=COC(S)/C(F)=N/O>>C=C=O.ON/C(F)=C/S  249 ± 3  63 ± 3